Easiest reactions found, calculated (gas phase, electronic energies; reactants and products apart; ±0.6 kcal/mol)

{
 "reactant": "C/C(=C\\S(C)=O)C(C)C",
 "reactions_kcal_mol": [
  {
   "product": "[CH2-]/C(=C\\[S+](C)O)C(C)C",
   "barrier": 46.8,
   "reaction_energy": 24.4,
   "type": "[1,5] hydrogen shift"
  },
  {
   "product": "[CH2-][S+](O)/C=C(\\C)C(C)C",
   "barrier": 49.1,
   "reaction_energy": 28.4,
   "type": "[1,3] hydrogen shift"
  },
  {
   "product": "C.C=C(C=S=O)C(C)C",
   "barrier": 58.8,
   "reaction_energy": 6.1,
   "type": "loss of methane"
  },
  {
   "product": "C/C(=C\\[S+](C)O)[C-](C)C",
   "barrier": 59.2,
   "reaction_energy": 23.1,
   "type": "[1,5] hydrogen shift"
  }
 ]
}

{
 "reactant": "C=C(C)S(C)(=O)=O.CN=[N+]=[N-]",
 "reactions_kcal_mol": [
  {
   "product": "CN1N=NCC1(C)S(C)(=O)=O",
   "barrier": 15.3,
   "reaction_energy": -28.7,
   "type": "[3+2] cycloaddition"
  },
  {
   "product": "C=C(C)S(C)=O.CN=O.N#N",
   "barrier": 78.8,
   "reaction_energy": 1.2,
   "type": "loss of nitrogen"
  }
 ]
}

{
 "reactant": "C#C/C=C\\C=C.Cl",
 "reactions_kcal_mol": [
  {
   "product": "C=C=CC(Cl)C=C",
   "barrier": 35.2,
   "reaction_energy": -11.4,
   "type": "addition"
  },
  {
   "product": "C=C/C=C\\C(=C)Cl",
   "barrier": 36.0,
   "reaction_energy": -27.9,
   "type": "addition"
  },
  {
   "product": "C#C/C=C\\C(C)Cl",
   "barrier": 36.5,
   "reaction_energy": -16.2,
   "type": "addition"
  },
  {
   "product": "C#CCC(Cl)C=C",
   "barrier": 41.3,
   "reaction_energy": -11.3,
   "type": "addition"
  },
  {
   "product": "C#CC(Cl)/C=C/C",
   "barrier": 43.7,
   "reaction_energy": -9.7,
   "type": "addition"
  },
  {
   "product": "C#C/C=C\\CCCl",
   "barrier": 44.5,
   "reaction_energy": -14.7,
   "type": "addition"
  },
  {
   "product": "C=CCC=C=CCl",
   "barrier": 46.4,
   "reaction_energy": -8.8,
   "type": "addition"
  },
  {
   "product": "C#CC/C=C/CCl",
   "barrier": 46.6,
   "reaction_energy": -11.3,
   "type": "addition"
  }
 ]
}

{
 "reactant": "C=C/C=C/SC.NN",
 "reactions_kcal_mol": [
  {
   "product": "C/C=C\\C(NN)SC",
   "barrier": 33.5,
   "reaction_energy": -16.4,
   "type": "addition"
  },
  {
   "product": "CS/C=C/CCNN",
   "barrier": 50.0,
   "reaction_energy": -14.0,
   "type": "addition"
  }
 ]
}

{
 "reactant": "CN1C=NC(=O)C1O",
 "reactions_kcal_mol": [
  {
   "product": "C/N=C/N=C1/OC1O",
   "barrier": 51.8,
   "reaction_energy": 47.5,
   "type": "[1,5] shift of a group"
  },
  {
   "product": "Cn1cnc(O)c1O",
   "barrier": 74.7,
   "reaction_energy": 1.7,
   "type": "[1,3] hydrogen shift"
  }
 ]
}

{
 "reactant": "C/C=C/[SiH3].c1ccncc1",
 "reactions_kcal_mol": [
  {
   "product": "C[C@@H]1[C@@H]2C=C[C@@H](N=C2)[C@H]1[SiH3]",
   "barrier": 29.2,
   "reaction_energy": -2.5,
   "type": "[4+2] cycloaddition"
  }
 ]
}